Loss of carbon monoxide, calculated barrier (electronic energies, gas phase; closed-shell steps only; machine-learned potential, ±0.6 kcal/mol)

barrier in kcal/mol
- C=C(/N=N/C)OC=O → C/N=N/C(C)=O.[C-]#[O+]: 46.4
- C[C@@]1(C(=O)Br)S[C@H]1Cl → C/C(=C\Cl)SBr.[C-]#[O+]: 50.8
- [BH3-]/[O+]=C(\C)OC(=O)CCC → [BH3-]/[O+]=C(\C)OCCC.[C-]#[O+]: 77.9
- C#C/C(CC=O)=C(/Br)CC → C#CC(=C)C(Br)CC.[C-]#[O+]: 47.1
- CC(C)(C)/[O+]=C\Cc1ccncc1 → CC(C)(C)CC1=CC=[N+]=CC1.[C-]#[O+]: 62.1
- CB1CC=CNC1=O → CB1CC=CN1.[C-]#[O+]: 18.7
- O=C(Br)[C@@H]1[C@@H]2S[C@@H]21 → BrC1C=CS1.[C-]#[O+]: 46.0
- O=C(Br)C1CS1 → BrC1CS1.[C-]#[O+]: 70.8